Easiest reactions found, calculated (gas phase, no zero-point energy; products apart)

reaction, barrier, reaction energy (kcal/mol)
CN(CS)COCS>>C[NH+](C[S-])COCS,29.9 ± 0.6,15.2 ± 0.6
CN(CS)COCS>>C=S.CN(CO)CS,42.9 ± 0.6,16.0 ± 0.6
CN(CS)COCS>>C=O.CN(CS)CS,47.1 ± 0.6,11.9 ± 0.6
OB(O)/C=C/CBr>>C=CC(Br)B(O)O,46.4 ± 2.1,-0.3 ± 0.5
OB(O)/C=C/CBr>>Br.C=C=CB(O)O,58.8 ± 2.1,25.2 ± 0.6
OB(O)/C=C/CBr>>C=CCBr.O=BO,67.2 ± 0.5,26.3 ± 0.5
OB(O)/C=C/CBr>>OB1OC1CCBr,77.7 ± 0.5,31.1 ± 0.5
OB(O)/C=C/CBr>>OB(O)C/C=C/Br,80.0 ± 0.5,2.4 ± 0.5